Computed reactions, easiest found (electronic energies, gas phase; closed-shell steps only)

reaction, barrier, reaction energy (kcal/mol)
C#C/C(Cl)=C(\Cl)CO >> C#C/C(Cl)=C/C(O)Cl  69 ± 1  -4 ± 1
C#C/C(Cl)=C(\Cl)CO >> C=C=C(Cl)/C(Cl)=C/O  73 ± 1  -8 ± 1
C#C/C(Cl)=C(\Cl)CO >> C#C[C@H](Cl)[C@@]1(Cl)CO1  76 ± 1  13 ± 1
C#C/C(Cl)=C(\Cl)CO >> C=C=C(Cl)C1(Cl)CO1  80 ± 1  11 ± 1
C#C/C(Cl)=C(\Cl)CO >> OCC1=C(Cl)C/1=C/Cl  80 ± 2  20 ± 1
C#C/C(Cl)=C(\Cl)CO >> C=C(Cl)C(Cl)=C=CO  93 ± 1  -5 ± 1